Calculated reactions and barriers (gas phase, electronic energies; relative to separate molecules; products in contact; machine-learned potential)

O=Cc1c[cH:1][cH:2][nH]1.[O+](=[O:3])[O-:4] → O=CC1=C[C@H:1]2[C@@H:2](N1)[O:3]O[O:4]2 ([3+2] cycloaddition): formed C1–O4, C2–O3; activation energy 8.1 ± 0.7 kcal/mol; ΔE -34.0 ± 0.7 kcal/mol

O=C[c:2]1[nH]cc[cH:1]1.[O+](=[O:3])[O-:4] → O=C[C@@:2]12NC=C[C@@H:1]1[O:4]O[O:3]2 ([3+2] cycloaddition): formed C1–O4, C2–O3; activation energy 8.7 ± 0.7 kcal/mol; ΔE -29.9 ± 0.8 kcal/mol

---

FC(F)(F)c1ccc(-c2c[cH:1][cH:2][nH]2)cc1.[O+](=[O:3])[O-:4] → FC(F)(F)c1ccc(C2=C[C@H:1]3[C@@H:2](N2)[O:3]O[O:4]3)cc1 ([3+2] cycloaddition): formed C1–O4, C2–O3; activation energy 3.0 ± 1.3 kcal/mol; ΔE -39.7 ± 1.3 kcal/mol

FC(F)(F)c1ccc(-[c:2]2[nH]cc[cH:1]2)cc1.[O+](=[O:3])[O-:4] → FC(F)(F)c1ccc([C@@:2]23NC=C[C@@H:1]2[O:3]O[O:4]3)cc1 ([3+2] cycloaddition): formed C1–O3, C2–O4; activation energy 5.6 ± 1.3 kcal/mol; ΔE -36.8 ± 1.3 kcal/mol

FC(F)(F)c1cc[c:1](-c2ccc[nH]2)[cH:2]c1.[O+](=[O:3])[O-:4] → FC(F)(F)C1=C[C@@H:2]2[C@:1](c3ccc[nH]3)(C=C1)[O:3]O[O:4]2 (cycloaddition): formed C1–O3, C2–O4; activation energy 12.2 ± 1.3 kcal/mol; ΔE -20.9 ± 1.3 kcal/mol

---

COC[c:2]1[nH]cc[cH:1]1.[O+](=[O:3])[O-:4] → COC[C@@:2]12NC=C[C@@H:1]1[O:4]O[O:3]2 ([3+2] cycloaddition): formed C1–O4, C2–O3; activation energy 3.7 ± 0.9 kcal/mol; ΔE -38.5 ± 0.9 kcal/mol

COC[c:1]1ccc[nH:2]1.[O+](=[O:3])[O-:4] → COC[C:1]1([O:4]O[OH:3])C=CC=[N:2]1 (addition): broken N2–H5; formed C1–O4, H5–O3; activation energy 4.9 ± 2.2 kcal/mol; ΔE -28.9 ± 0.8 kcal/mol

COCc1cc[cH:2][nH:1]1.[O+](=[O:3])[O-:4] → COCC1=[N:1][CH:2]([O:4]O[OH:3])C=C1 (addition): broken N1–H5; formed C2–O4, H5–O3; activation energy 6.4 ± 2.2 kcal/mol; ΔE -31.5 ± 0.8 kcal/mol

CO[CH2:1]c1ccc[nH]1.[O+](=[O:2])[O-:3] → CO[CH:1](c1ccc[nH]1)[O:2]O[OH:3] (addition): broken C1–H4; formed C1–O2, H4–O3; activation energy 16.9 ± 2.2 kcal/mol; ΔE -51.5 ± 0.8 kcal/mol

COCc1ccc[nH:1]1.O=[O+][O-:2] → COCC1=[N+:1]=CC=C1.[O-]O[OH:2] (hydrogen transfer between molecules): broken N1–H3; formed H3–O2; activation energy 17.5 ± 2.2 kcal/mol; ΔE 5.3 ± 2.1 kcal/mol

---

CO[c:2]1[nH]cc[cH:1]1.[O+](=[O:3])[O-:4] → CO[C@@:2]12NC=C[C@@H:1]1[O:3]O[O:4]2 ([3+2] cycloaddition): formed C1–O3, C2–O4; activation energy -0.7 ± 0.8 kcal/mol; ΔE -43.8 ± 0.7 kcal/mol

COc1c[cH:1][cH:2][nH]1.[O+](=[O:3])[O-:4] → COC1=C[C@@H:1]2[C@H:2](N1)[O:4]O[O:3]2 ([3+2] cycloaddition): formed C1–O3, C2–O4; activation energy 0.3 ± 0.8 kcal/mol; ΔE -46.4 ± 0.7 kcal/mol

---

CS(=O)c1c[cH:1][cH:2][nH]1.[O+](=[O:3])[O-:4] → CS(=O)C1=C[CH:1]2[CH:2](N1)[O:4]O[O:3]2 ([3+2] cycloaddition): formed C1–O3, C2–O4; activation energy 4.0 ± 1.0 kcal/mol; ΔE -36.4 ± 1.1 kcal/mol

CS(=O)[c:2]1[nH]cc[cH:1]1.[O+](=[O:3])[O-:4] → CS(=O)[C:2]12NC=C[CH:1]1[O:3]O[O:4]2 ([3+2] cycloaddition): formed C1–O3, C2–O4; activation energy 7.4 ± 1.0 kcal/mol; ΔE -36.2 ± 1.1 kcal/mol

O=S(c1ccc[nH]1)[CH3:1].[O+](=[O:2])[O-:3] → O=S(c1ccc[nH]1)[CH2:1][O:2]O[OH:3] (addition): broken C1–H4; formed C1–O2, H4–O3; activation energy 28.2 ± 2.2 kcal/mol; ΔE -48.6 ± 0.9 kcal/mol

---

[O+](=[O:3])[O-:4].c1csc(-c2c[cH:1][cH:2][nH]2)c1 → C1=C(c2cccs2)N[C@H:2]2[C@@H:1]1[O:3]O[O:4]2 ([3+2] cycloaddition): formed C1–O3, C2–O4; activation energy 1.4 ± 1.0 kcal/mol; ΔE -41.0 ± 1.0 kcal/mol

[O+](=[O:3])[O-:4].c1csc(-[c:2]2[nH]cc[cH:1]2)c1 → C1=C[C@@H:1]2[C@:2](c3cccs3)(N1)[O:3]O[O:4]2 ([3+2] cycloaddition): formed C1–O4, C2–O3; activation energy 3.9 ± 0.9 kcal/mol; ΔE -37.4 ± 0.9 kcal/mol

[O+](=[O:3])[O-:4].c1c[nH]c(-c2c[cH:1][cH:2]s2)c1 → C1=C(c2ccc[nH]2)S[C@@H:2]2[C@H:1]1[O:3]O[O:4]2 ([3+2] cycloaddition): formed C1–O3, C2–O4; activation energy 5.9 ± 0.9 kcal/mol; ΔE -39.6 ± 1.0 kcal/mol

[O+](=[O:3])[O-:4].c1csc(-[c:1]2ccc[nH:2]2)c1 → C1=C[C:1](c2cccs2)([O:4]O[OH:3])[N:2]=C1 (addition): broken N2–H5; formed C1–O4, H5–O3; activation energy 6.7 ± 2.2 kcal/mol; ΔE -25.3 ± 0.9 kcal/mol

[O+](=[O:3])[O-:4].c1c[nH]c(-[c:1]2ccc[s:2]2)c1 → C1=C[C:1]2(c3ccc[nH]3)[S+:2]([CH-]1)[O:3]O[O:4]2 ([3+2] cycloaddition): formed C1–O4, S2–O3; activation energy 13.4 ± 2.2 kcal/mol; ΔE -1.0 ± 0.9 kcal/mol